Loss of ethane: 10 computed examples (electronic energies, gas phase; products apart; closed-shell steps only)

reaction energy, barrier in kJ/mol
- CCC/C=C(\O)CF → C=CC(=O)CF.CC: 62 ± 2, 282 ± 2
- CCC(O)(CC)NC → CC.CCC(=O)NC: -25 ± 2, 312 ± 2
- CC/C(C)=N\N → CC.CC#[N+][NH-]: 190 ± 2, 351 ± 2
- CC[C@@H](S)[C@@H](C)CO → CC.CC(C=S)CO: 82 ± 2, 353 ± 2
- CCC(O)(CC)C(C)(C)S → CC.CCC(=O)C(C)(C)S: 24 ± 3, 358 ± 3
- CCC(O)(O)CO → CC.O=C(O)CO: 7 ± 1, 359 ± 1
- CC/C=N\CCCNC → CC.[C-]#[N+]CCCNC: 69 ± 3, 375 ± 3
- CCC(O)(CC)NC → CC.CC/C(O)=N/C: 36 ± 2, 390 ± 2
- CC[C@@](C)(N)[C@H](C)O → CC.CC(=N)C(C)O: 51 ± 2, 411 ± 2
- CC[C@@](C)(N)[C@H](C)O → C=C(N)C(C)O.CC: 74 ± 2, 455 ± 2